Easiest reactions found, calculated (gas phase, no zero-point energy; relative to separate molecules; products apart, ions in contact; closed-shell steps only; from a machine-learned potential)

reaction, reaction energy, barrier (kcal/mol)
NO[C@H]1[C@@H]2CSC[C@@H]21>>N.O=C1[C@H]2CSC[C@@H]12,-20.6 ± 0.6,78.0 ± 0.6
CN(C)/C=C/N.CO>>COC(CN)N(C)C,-16.8 ± 0.6,39.2 ± 0.6
CN(C)/C=C/N.CO>>COC(N)CN(C)C,-16.9 ± 0.6,47.2 ± 0.6
CN(C)/C=C/N.CO>>COCN(C)/C=C/N.[H][H],15.9 ± 0.6,81.7 ± 0.6
CN(O)C(S)C=O>>C[NH+](O)C([S-])C=O,6.8 ± 0.5,29.4 ± 0.5
CN(O)C(S)C=O>>CN=O.O/C=C/S,29.9 ± 0.5,48.7 ± 0.5
CN(O)C(S)C=O>>C/N=C/S.O=CO,-35.7 ± 0.5,52.5 ± 0.5
CN(O)C(S)C=O>>C=NC(S)C=O.O,-20.3 ± 0.5,60.9 ± 0.5
C/C=C(\Cl)CC1CN1>>[CH2-]/[NH+]=C\C/C(Cl)=C/C,20.9 ± 0.6,52.5 ± 0.6
C/C=C(\Cl)CC1CN1>>C=C(Cl)C(C)CC=N,-13.8 ± 0.6,58.2 ± 0.6
C/C=C(\Cl)CC1CN1>>C=CNC(C)C(=C)Cl,-7.0 ± 0.6,58.6 ± 0.6
C/C=C(\Cl)CC1CN1>>C/C=C(\Cl)CC(C)=N,-19.8 ± 0.6,65.1 ± 2.1
C/C=C(\Cl)CC1CN1>>C/C=C(\Cl)C/C=N/C,-11.1 ± 0.6,67.7 ± 0.6
CN(C)/C=C/S(C)=O.P>>CN(C)C(P)[CH-][S+](C)O,12.1 ± 0.6,29.8 ± 0.6
CN(C)/C=C/S(C)=O.P>>CN(C)C[CH-][S+](C)OP,0.0 ± 0.6,62.7 ± 0.7
CN(C)/C=C/S(C)=O.P>>C[SH+]/C=C/N(C)C.[O-]P,12.2 ± 0.6,65.5 ± 0.7
BO.CN(C)/C=C/F>>CN(C)[C@@H]1[OH+][BH2-][C@H]1F,13.8 ± 0.6,14.4 ± 0.6
BO.CN(C)/C=C/F>>CN(C)C(BO)CF,-31.9 ± 0.6,18.8 ± 0.6
BO.CN(C)/C=C/F>>B=O.CN(C)CCF,-20.1 ± 0.6,23.7 ± 0.6
BO.CN(C)/C=C/F>>BOC(F)CN(C)C,-20.1 ± 0.6,57.8 ± 0.6
C=C[C@@H](C)[C@@](N)(O)CN>>C=CC(C)C(=O)CN.N,9.3 ± 0.6,43.7 ± 0.6
C=C[C@@H](C)[C@@](N)(O)CN>>C/C=C/C.N=C(O)CN,9.1 ± 0.6,53.8 ± 0.6
C=C[C@@H](C)[C@@](N)(O)CN>>C=CC(C)C(=N)CN.O,13.8 ± 0.6,56.3 ± 0.6
C=C[C@@H](C)[C@@](N)(O)CN>>C[C@@H]1O[C@@](N)(CN)[C@@H]1C,3.1 ± 0.6,67.8 ± 0.6
CN(C)/C=C/S(C)=O.O=[O+][O-]>>CN(C)C1OOOC1S(C)=O,-52.0 ± 0.8,-1.3 ± 0.9
C=C/C=C/OC.O=C=CCF>>CO[C@@H]1C=CC[C@@H](CF)C1=O,-41.5 ± 0.8,35.0 ± 0.8
C=C/C=C/OC.O=C=CCF>>CO/C=C/C(C)OC#CCF,17.3 ± 0.8,43.0 ± 0.8
C=C/C=C/OC.O=C=CCF>>C=CC(COC)OC#CCF,25.1 ± 0.8,53.1 ± 0.8
Br.CC(C)C=C=O>>CC(C)CC(=O)Br,-30.8 ± 0.6,9.2 ± 0.5
Br.CC(C)C=C=O>>CC(C)CBr.[C-]#[O+],-20.3 ± 0.5,27.8 ± 0.5
Br.CC(C)C=C=O>>CC(C)/C=C(\O)Br,-10.7 ± 0.5,33.6 ± 0.5
Br.CC(C)C=C=O>>CC(C)C(Br)C=O,-19.3 ± 0.5,41.7 ± 2.1
CN(C)/C=C/C1CCC1.P>>CN(C)CC(P)C1CCC1,-19.6 ± 0.7,53.9 ± 0.7
NCC#CBr>>BrC1=[C-]C[NH2+]1,50.1 ± 0.3,56.6 ± 0.4
NCC#CBr>>N/C=C\[C]Br,13.7 ± 0.3,58.9 ± 0.4
NCC#CBr>>C#CBr.C=N,25.0 ± 0.4,74.2 ± 0.4
NCC#CBr>>Br/C=C1\CN1,1.8 ± 0.4,87.5 ± 2.0